Loss of methane, calculated barrier and reaction energy (gas phase, electronic energies; products apart; closed-shell steps only; from a machine-learned potential)

(barrier, reaction energy; kcal/mol)
COC(C)C(N)=C(O)O>>C.CO/C=C(\N)C(=O)O  58.8 ± 0.6  -5.1 ± 0.6
CSC(=S)C(C)=C=C(C)O>>C.CSC(=S)C#CC(C)=O  83.5 ± 0.7  19.0 ± 0.7
CC[C@H](CO[C@@H](C)O)SC>>C.CCC(COC=O)SC  90.4 ± 0.7  -1.6 ± 0.7
CC(=O)/C(O)=C\C(C)C>>C.CC(C)=CC(O)=C=O  91.7 ± 0.4  33.8 ± 0.4
CNC[SiH2]C>>C.C1NC[SiH2]1  93.9 ± 0.4  26.2 ± 0.3
CC(=N)C(=S)C(C)(C)O>>C.CC1(C)OC(=N)C1=S  96.2 ± 0.7  18.2 ± 0.6